Easiest reactions found, calculated (electronic energies, gas phase; reactants and products apart; closed-shell steps only)

Start: NCPCCCO
1. C=PCCCO.N; barrier 204 ± 2 kJ/mol; reaction energy +51 ± 2 kJ/mol  (loss of ammonia)
2. C=N.OCCCP; barrier 250 ± 2 kJ/mol; reaction energy +96 ± 2 kJ/mol
3. CN.OCCC=P; barrier 281 ± 2 kJ/mol; reaction energy +105 ± 2 kJ/mol  (loss of methylamine)
4. C=[PH](N)CCCO; barrier 323 ± 3 kJ/mol; reaction energy +45 ± 2 kJ/mol  ([1,2] shift of a group)
5. CCCOPCN; barrier 327 ± 2 kJ/mol; reaction energy -37 ± 2 kJ/mol
6. C=O.CCPCN; barrier 390 ± 2 kJ/mol; reaction energy +78 ± 2 kJ/mol  (loss of formaldehyde)
Start: CC1=CC=C(CN)C1
1. CC1=CC(CN)C=C1; barrier 129 ± 2 kJ/mol; reaction energy +5 ± 2 kJ/mol  ([1,5] hydrogen shift)
2. CC1C=CC(CN)=C1; barrier 130 ± 2 kJ/mol; reaction energy +9 ± 2 kJ/mol  ([1,5] hydrogen shift)
3. C[C@H]1C=C[C@@]2(CN2)C1; barrier 307 ± 2 kJ/mol; reaction energy +64 ± 2 kJ/mol
4. CC1C=C/C(=C/N)C1; barrier 316 ± 2 kJ/mol; reaction energy -13 ± 2 kJ/mol  ([1,5] hydrogen shift)
5. C=C1C=CC(CN)C1; barrier 322 ± 2 kJ/mol; reaction energy +14 ± 2 kJ/mol  ([1,5] hydrogen shift)
6. C=C1C=CC(C)(N)C1; barrier 325 ± 2 kJ/mol; reaction energy -2 ± 2 kJ/mol  ([1,5] shift of a group)
Start: CCCC#CC(C)(C)Cl
1. C=C(C)C#CCCC.Cl; barrier 198 ± 3 kJ/mol; reaction energy +68 ± 3 kJ/mol  (loss of hydrogen chloride)
2. CCC=C=C=C(C)C.Cl; barrier 207 ± 3 kJ/mol; reaction energy +100 ± 3 kJ/mol  (loss of hydrogen chloride)
3. CCCC1=C(Cl)C1(C)C; barrier 245 ± 9 kJ/mol; reaction energy +81 ± 3 kJ/mol
4. C=C.C=C=CC(C)(C)Cl; barrier 246 ± 3 kJ/mol; reaction energy +111 ± 3 kJ/mol  (loss of ethylene)
5. CCCC#CC(C)CCl; barrier 289 ± 3 kJ/mol; reaction energy +5 ± 3 kJ/mol
Start: C/C=N/CC#N
1. C/C=[NH+]/[CH-]C#N; barrier 284 ± 2 kJ/mol; reaction energy +104 ± 2 kJ/mol  ([1,2] hydrogen shift)
2. CC1N=CC=N1; barrier 319 ± 2 kJ/mol; reaction energy -20 ± 2 kJ/mol
Start: C=C1CC=CP1.CN1CC(=S)O1
1. C=C1C=C[C@H](S[C@@H]2CN(C)O2)P1; barrier 139 ± 4 kJ/mol; reaction energy -38 ± 4 kJ/mol  (addition)
Start: C=C(NF)C1CN=CO1
1. N=C(CF)C1CN=CO1; barrier 168 ± 3 kJ/mol; reaction energy -198 ± 3 kJ/mol  ([1,3] shift of a group)
2. F[C@]1([C@H]2CN=CO2)CN1; barrier 184 ± 9 kJ/mol; reaction energy -144 ± 3 kJ/mol
3. C1=NCC(C2=NC2)O1.F; barrier 186 ± 9 kJ/mol; reaction energy -51 ± 3 kJ/mol  (loss of hydrogen fluoride)
4. C/C(=N/F)C1CN=CO1; barrier 219 ± 3 kJ/mol; reaction energy -62 ± 3 kJ/mol  ([1,3] hydrogen shift)
5. F/N=C1\C[C@H]2NC[C@@H]1O2; barrier 232 ± 3 kJ/mol; reaction energy -33 ± 3 kJ/mol
6. N=C1CN2C[C@H]1O[C@@H]2F; barrier 239 ± 3 kJ/mol; reaction energy -185 ± 3 kJ/mol
7. F/N=C1/C[C@H]2NC[C@@H]1O2; barrier 272 ± 3 kJ/mol; reaction energy -42 ± 3 kJ/mol
8. F.N=C1C[C@H]2N=C[C@@H]1O2; barrier 384 ± 9 kJ/mol; reaction energy -156 ± 3 kJ/mol  (loss of hydrogen fluoride)